[4+2] cycloaddition: 6 computed examples (gas phase, no zero-point energy; relative to separate molecules; ±0.9 kcal/mol)

(reaction energy, barrier; kcal/mol)
CC#CC=C=N.S=C(Br)C1CS1>>CC1=C=CC(=N)S[C@]1(Br)[C@H]1CS1  -26.6  15.9
CC#C/C=C\O.CSC1=CC1O>>CS[C@@]12[C@@H](O)C=C=C(C)[C@@H]1[C@H]2O  -30.7  23.6
C=C1ON(C)/C1=C/C.ClC1=CN2NC12>>C[C@H]1C2=C(C[C@H]3N4N[C@@H]4[C@@]13Cl)ON2C  -48.8  21.6
Br/C=C/C1=CC1.C=C1C(C)N1C>>C[C@H]1N(C)[C@@]12C[C@@H](Br)C=C1C[C@H]12  -53.6  24.6
C=CC(=C)C#N.ClCSN1C=CO1>>N#CC1=CC[C@H]2ON(SCCl)[C@H]2C1  -50.5  20.4
C=C(S)C1=NC1=O.N#CCOC=O>>O=COCC1=NCC(S)=C2C(=O)N12  -12.7  23.9